Computed reactions, easiest found (gas phase, electronic energies; reactants and products apart; closed-shell steps only; machine-learned potential)

# C[N+](C)=CCC1CCC1

| product | reaction energy (kcal/mol) | barrier (kcal/mol) | kind |
|---|---|---|---|
| C[N+]1(C)[C@H]2CCC[C@@H]1C2 | -13.9 ± 0.6 | 63.0 ± 0.6 |  |
| [CH2+]C[C@@H]1C[C@@H](N(C)C)C1 | 69.8 ± 2.1 | 73.0 ± 2.1 | [1,5] shift of a group |

# N=CC(O)=C=O.NC(N)(O)CCl

| product | reaction energy (kcal/mol) | barrier (kcal/mol) | kind |
|---|---|---|---|
| N/C=C(/O)C(=O)OC(N)(N)CCl | -45.0 ± 0.8 | 19.5 ± 0.8 | addition |

# C=C/N=C/N=O.N=C1OCO1

| product | reaction energy (kcal/mol) | barrier (kcal/mol) | kind |
|---|---|---|---|
| [O-]/N=C\[N+]1=CCNC12OCO2 | -0.5 ± 2.1 | 24.1 ± 2.1 | [3+2] cycloaddition |
| C=CN/C=N\OC1OC(=N)O1 | -48.4 ± 2.1 | 39.1 ± 2.2 | addition |
| C/C=N/C(N=O)N=C1OCO1 | -20.7 ± 2.1 | 53.2 ± 2.1 | addition |

# O=[N+]([O-])CC(F)F

| product | reaction energy (kcal/mol) | barrier (kcal/mol) | kind |
|---|---|---|---|
| C=C(F)F.O=NO | 18.8 ± 0.5 | 65.0 ± 0.5 |  |
| [O-]/[N+](O)=C\C(F)F | 13.2 ± 0.5 | 65.2 ± 0.5 | [1,3] hydrogen shift |
| [O-]/[N+](O)=C/C(F)F | 14.6 ± 0.5 | 65.5 ± 0.5 | [1,3] hydrogen shift |
| O=NOCC(F)F | 0.9 ± 0.5 | 67.6 ± 0.5 | [1,2] shift of a group |
| O=[N+]([O-])C(F)CF | 9.7 ± 0.5 | 87.0 ± 0.6 |  |

# ONCC(C#CF)CCC[SiH3]

| product | reaction energy (kcal/mol) | barrier (kcal/mol) | kind |
|---|---|---|---|
| C=CC[SiH3].ONCC=C=CF | 11.1 ± 0.8 | 50.2 ± 0.8 |  |
| N=CC(C#CF)CCC[SiH3].O | -24.1 ± 0.8 | 62.4 ± 0.8 | loss of water |

# COCC(C)(C)F

| product | reaction energy (kcal/mol) | barrier (kcal/mol) | kind |
|---|---|---|---|
| C=C(C)COC.F | 18.2 ± 0.5 | 60.2 ± 0.5 | loss of hydrogen fluoride |
| COC=C(C)C.F | 14.9 ± 0.5 | 60.4 ± 0.5 | loss of hydrogen fluoride |
| C.CC(C)(F)C=O | 1.0 ± 0.5 | 88.9 ± 2.1 | loss of methane |
| C=[O+][CH2-].CC(C)F | 76.1 ± 0.5 | 98.2 ± 2.1 |  |
| CCC(C)(F)OC | -6.8 ± 0.5 | 106.7 ± 0.5 |  |
| CCC(C)(F)CO | -10.1 ± 0.5 | 112.6 ± 0.5 |  |

# C=CC1=CC1O.CCn1nc(C)[nH]os1

| product | reaction energy (kcal/mol) | barrier (kcal/mol) | kind |
|---|---|---|---|
| C=C[C@H]1[C@@H](O)[C@@H]1N1C(=C)NOSN1CC | -19.3 ± 1.1 | 33.6 ± 1.1 | addition |
| CCn1nc(C)n(C/C=C2/CC2O)os1 | -21.9 ± 1.1 | 66.4 ± 1.1 | addition |
| C=C[C@]1(n2osn(CC)nc2C)C[C@@H]1O | -34.9 ± 1.1 | 67.2 ± 1.1 | addition |

# COC1=C(C=C=N)OCO1

| product | reaction energy (kcal/mol) | barrier (kcal/mol) | kind |
|---|---|---|---|
| CC1(C=C=N)OCOC1=O | -40.6 ± 0.7 | 40.1 ± 2.1 | [1,3] shift of a group |